Lowest calculated barriers found (electronic energies, gas phase; products apart; closed-shell steps only; machine-learned potential)

**CB[C@@H](CCl)[C@H](C)CO**

| product | barrier (kcal/mol) | reaction energy (kcal/mol) | kind |
|---|---|---|---|
| C=C(C)C(BC)CCl.O | 53.2 ± 0.7 | 6.9 ± 0.6 | loss of water |
| C=O.CBC(CC)CCl | 92.1 ± 0.7 | 18.8 ± 0.6 | loss of formaldehyde |

* * *

**C#C[C@@H]1N[C@]1(C)Cl**

| product | barrier (kcal/mol) | reaction energy (kcal/mol) | kind |
|---|---|---|---|
| C#C[CH-]/[NH+]=C(\C)Cl | 39.8 ± 0.5 | 15.6 ± 0.5 | ring opening |
| C#CC1N=C1C.Cl | 47.7 ± 0.5 | 20.1 ± 0.5 | loss of hydrogen chloride |
| C#CC(Cl)C(C)=N | 53.5 ± 2.1 | -13.9 ± 0.5 |  |
| CC1(Cl)C2[C-]=C[NH+]21 | 69.6 ± 0.5 | 68.5 ± 0.5 | ring closure (ring of 4) |

* * *

**FC1C=NOC1**

| product | barrier (kcal/mol) | reaction energy (kcal/mol) | kind |
|---|---|---|---|
| F.c1cnoc1 | 53.7 ± 0.4 | -10.3 ± 0.4 | loss of hydrogen fluoride |
| FC1[C]NOC1 | 75.4 ± 0.4 | 36.0 ± 0.4 | [1,2] hydrogen shift |
| C/C(F)=C\N=O | 79.8 ± 0.4 | 16.7 ± 0.4 |  |
| C=C(F)CN=O | 84.5 ± 0.4 | 24.5 ± 0.4 |  |